Lowest calculated barriers found (gas phase, electronic energies; products apart; closed-shell steps only; from a machine-learned potential)

product, reaction energy, barrier (kcal/mol)

C=C(O)/C=C(\C)CS
C=C(/C=C(\C)O)CS	1.0 ± 0.6	39.4 ± 0.6  ([1,5] hydrogen shift)
C/C(O)=C\C1(C)CS1	-2.6 ± 0.6	45.6 ± 0.6
CC1(CS)C=C(O)C1	7.4 ± 0.6	47.0 ± 0.6  (ring closure (ring of 4))
C=C(O)CC1(C)CS1	-2.7 ± 0.6	54.5 ± 0.6
CC(=O)/C=C(\C)CS	-10.8 ± 0.6	56.3 ± 0.6  ([1,3] hydrogen shift)
C[C@@H](CS)[C@@H]1CC1=O	16.3 ± 0.6	62.8 ± 0.6
C=C(O)[C@@H]1C[C@@H]1CS	9.0 ± 0.6	73.3 ± 0.6

N#CC(O)(S)C(=N)O
N#CC(O)([S-])C(=[NH2+])O	16.3 ± 0.6	17.2 ± 0.6  ([1,4] hydrogen shift)
N#CC(O)(S)C(N)=O	-16.9 ± 0.6	35.5 ± 0.6  ([1,3] hydrogen shift)
N#CC(=S)C(=N)O.O	8.5 ± 0.6	36.6 ± 0.6  (loss of water)
N=C=C(O)S.N=C=O	25.8 ± 0.6	48.0 ± 0.6  (loss of isocyanic acid)
N#CC(=O)C(=N)O.S	10.5 ± 0.6	53.0 ± 0.6  (loss of hydrogen sulfide)
N=C(O)C(=O)S.[C-]#[NH+]	17.4 ± 0.6	59.4 ± 0.6
N=C(O)C1(O)SC1=N	10.2 ± 0.6	66.0 ± 0.6

C=C(NC(C)(C)C)N(C)S
C=C(C)C.CC(=N)N(C)S	6.9 ± 0.7	49.6 ± 0.7
CC/C(=N/S)NC(C)(C)C	-15.7 ± 0.7	73.8 ± 0.7  ([1,3] shift of a group)

CCC1=C(CC(C)O)CCO1
C/C=C(/CC(C)O)C(=O)CC	-0.1 ± 0.5	73.4 ± 0.5
CC[C@@]12OC[C@@H]1[C@@H]2C[C@@H](C)O	36.8 ± 0.4	87.0 ± 0.4
C=C.CC(O)CC1=COCC1	33.3 ± 0.4	91.1 ± 2.0  (loss of ethylene)
C.CCC1=C(CC=O)CCO1	13.9 ± 0.5	91.1 ± 0.4  (loss of methane)